[1,4] hydrogen shift, calculated barrier (electronic energies, gas phase; closed-shell steps only; machine-learned potential)

barrier in kcal/mol
NCC(=S)N=O | [NH2+]=C/C([S-])=N\O | 32.1 ± 2.0
CC(=C=S)N(C)CO | C=[N+](CO)/C(C)=C/[S-] | 32.4 ± 0.6
CC1=C(N(C)O)CCC1 | CC1CCC/C1=[N+](\C)[O-] | 32.8 ± 0.7
BCC1(CC)SC=C(SN)S1 | [BH2-]=C[C@]1(CC)S[C@@H](SN)C=[S+]1 | 54.4 ± 0.8
C#CN(O)C1=N[C@](S)(Br)[C@@H]1Cl | C=C=[N+]([O-])C1=N[C@](S)(Br)[C@@H]1Cl | 58.5 ± 0.8
C/C=C(/SC)C(C)(C)C | [CH2-]/[S+]=C(\CC)C(C)(C)C | 80.2 ± 2.1